Dissociation, calculated (gas phase, no zero-point energy; products in contact; closed-shell steps only; from a machine-learned potential)

(barrier, reaction energy; kcal/mol)
CC(C)(C)CC([O-])F → CC(C)(C)CC=O.[F-]: 6 ± 1, 0 ± 1
NC(Cl)=C=NO/C=C1/CC1[SiH3] → N#CC(=[NH2+])Cl.[O-]/C=C1/CC1[SiH3]: 7 ± 1, -17 ± 2
CC#C/C(C)=C(/O)C(N)Cl → CC#C/C(C)=C(/O)C=[NH2+].[Cl-]: 12 ± 1, 0 ± 1
CC[C@@](C)(COC)[C@@H](N)Br → CCC(C)(C=[NH2+])COC.[Br-]: 14 ± 1, 5 ± 1
C=C(N)C(C)(Br)NC → C=C(N)/C(C)=[NH+]\C.[Br-]: 16 ± 1, 5 ± 1
NC1CC(Cl)=NSC1(F)F → NC1CC#[N+]SC1(F)F.[Cl-]: 78 ± 1, 75 ± 1